Partners for C=C: lowest calculated barriers found (electronic energies, gas phase; relative to the pair in contact; products in contact; from a machine-learned potential)

protonated formaldehyde: CCC=[OH+], barrier 19 ± 1 kJ/mol, ΔE -136 ± 1 kJ/mol
methoxymethyl cation: C=[O+]CCC, barrier 24 ± 1 kJ/mol, ΔE -96 ± 1 kJ/mol
hydroxide: O.[CH-]=C, barrier 35 ± 1 kJ/mol, ΔE 34 ± 1 kJ/mol
hydroperoxide ion: C1CO1.[OH-], barrier 41 ± 1 kJ/mol, ΔE -178 ± 1 kJ/mol
tert-butyl cation: C[C+](C)C(C)C, barrier 42 ± 1 kJ/mol, ΔE -99 ± 1 kJ/mol
hydronium: CC[OH2+], barrier 45 ± 1 kJ/mol, ΔE -61 ± 1 kJ/mol
methaniminium: CCC=[NH2+], barrier 82 ± 1 kJ/mol, ΔE -146 ± 1 kJ/mol
azide ion: C1C[N-]N=N1, barrier 103 ± 2 kJ/mol, ΔE -5 ± 2 kJ/mol
dihydrogen phosphate: CCOP(=O)([O-])O, barrier 135 ± 2 kJ/mol, ΔE -42 ± 2 kJ/mol
nitrite: O=NCC[O-], barrier 212 ± 2 kJ/mol, ΔE 39 ± 1 kJ/mol